Addition: 25 computed examples (gas phase, no zero-point energy; relative to separate molecules; closed-shell steps only; machine-learned potential)

barrier, reaction energy in kJ/mol
C=C=Cc1ccco1.[SiH4]>>C=C/C=C1/OC=CC1[SiH3]  118 ± 3  -117 ± 3
C=C=CC=O.NO>>C=C=CC(O)ON  154 ± 2  -40 ± 2
C=C=CC(F)F.CNC>>[CH2-]/C(=C\C(F)F)[NH+](C)C  74 ± 3  49 ± 3
C#CNBN.FC1=NN2CC12>>NBN=C=C[C@@]1(F)NN2C[C@@H]21  93 ± 3  -150 ± 3
CC#C/C=C\N.CN1CC=CS1>>CC#C[C@@H](C=N)[C@@H]1CSN(C)C1  178 ± 4  -68 ± 4
C[C@@]1(O)O[C@@H]1S.O=CC(=O)Cl>>C[C@@]1(O)O[C@@H]1S[C@@H](O)C(=O)Cl  155 ± 3  -91 ± 3
C=C=CC1CO1.O=CO>>C/C(=C\C1CO1)OC=O  140 ± 2  -113 ± 2
CCN(S)CF.N#CC(=O)C=O>>CCN(CF)SC(O)C(=O)C#N  137 ± 4  -92 ± 4
C=C=CCl.Cl>>C=C(Cl)CCl  188 ± 1  -135 ± 1
C=C=CC(F)F.C=P(C)(C)C>>C=C=C(C(F)F)P(C)(C)(C)C  50 ± 3  -13 ± 3
C=C=COC.C=COC>>C#CC(CCOC)OC  148 ± 2  -83 ± 2
C=C=CC(=O)O.Cl>>C=C(Cl)CC(=O)O  179 ± 2  -117 ± 2
C=C=C.CC(=O)O>>C=C(C)OC(=C)O  199 ± 1  -10 ± 1
C=C=CBr.C=P>>C#CC(Br)CP  90 ± 2  -109 ± 2
C=C=CN.CNC>>C=[C-]C(N)[NH+](C)C  161 ± 2  110 ± 2
C=C(C)SS.[SiH3]C1=NN1>>CC(CC1([SiH3])N=N1)SS  65 ± 3  -165 ± 3
C=C=CC1CCC1.CC(=O)O>>CC(=O)O/C(C)=C\C1CCC1  189 ± 2  -119 ± 2
CCSC(O)F.N=C(Cl)C=O>>CCSC(F)ON/C(Cl)=C\O  232 ± 3  143 ± 3
C=C=CCC.c1ccncc1>>C=C(/C=C/C)C1CC=CC=N1  202 ± 3  -30 ± 3
C=C=CCO.C=[N+](C)[O-]>>C#CC(CO)[N+](C)(C)[O-]  152 ± 9  -14 ± 3
Br.C=C=CC(=O)O>>C/C(Br)=C/C(=O)O  179 ± 2  -130 ± 2
C=CNCON.O=CC1C=C1O>>NOC/N=C/C[C@@H](O)[C@H]1C=C1O  81 ± 4  -82 ± 4
C=C=CBr.Oc1ccccc1>>OC1=CC(CC#CBr)CC=C1  234 ± 3  59 ± 3
C=C=CCO.c1ccncc1>>C=C=C(CO)C1C=CCN=C1  255 ± 3  40 ± 3
C=C=CCl.C=CC(=C)OC>>C#C[C@@H](Cl)[C@@H](C)C(=C)OC  144 ± 3  -100 ± 3